Calculated reactions (gas phase, no zero-point energy; relative to separate molecules; ±0.8 kcal/mol)

From C/N=C(\O)S.C=C1CC=NC1
→ CN(CC1CC=NC1)C(O)=S: activation energy 26.6 kcal/mol
→ C=C1C=CN(C(O)(S)NC)C1: activation energy 32.6 kcal/mol
→ CNC(O)(S)CC1=CC=NC1: activation energy 34.6 kcal/mol
→ C=C1C=N[C@H]([C@](O)(S)NC)C1: activation energy 39.7 kcal/mol
→ C=N[C@](O)(S)[C@@]1(C)CC=NC1: activation energy 40.9 kcal/mol
→ C=N[C@](O)(S)[C@]1(C)CC=NC1: activation energy 42.0 kcal/mol